N#C/C=C/OC(F)(F)F with 7 partners: lowest computed barriers found (electronic energies, gas phase; relative to separate molecules; closed-shell steps only)

- methyl azide → Cn1nnnc1/C=C/OC(F)(F)F (barrier 106 ± 4 kJ/mol, reaction energy -125 ± 4 kJ/mol)
- phosphaethene → FC(F)(F)OC1C=C=NPC1 (barrier 94 ± 3 kJ/mol, reaction energy -19 ± 3 kJ/mol)
- methanethiol → CSC(C#N)COC(F)(F)F (barrier 195 ± 9 kJ/mol, reaction energy -84 ± 3 kJ/mol)
- imidazole → N#CCC(OC(F)(F)F)n1ccnc1 (barrier 238 ± 4 kJ/mol, reaction energy -83 ± 4 kJ/mol)
- N,N-dimethylvinylamine → C=C[N+]([CH2-])(C)C(C=C=N)OC(F)(F)F (barrier 330 ± 4 kJ/mol, reaction energy 291 ± 4 kJ/mol)
- acetic acid → CC(=O)OC(=N)/C=C/OC(F)(F)F (barrier 92 ± 4 kJ/mol, reaction energy -14 ± 4 kJ/mol)
- trimethylphosphine → CP(C)CC(C=C=N)OC(F)(F)F (barrier 337 ± 4 kJ/mol, reaction energy 2 ± 4 kJ/mol)